Calculated reaction energies (electronic energies, gas phase; reactants and products apart; closed-shell steps only; ±0.6 kcal/mol)

Reactions of CCC1=NCCSC1
* C=NC(=C)CC.C=S, ΔE 48.3 kcal/mol
* C/C=C1/CSCCN1, ΔE 3.8 kcal/mol
* C=C(CC)NCC=S, ΔE 21.7 kcal/mol
* C=C(CC)N1CCS1, ΔE 32.9 kcal/mol
* C=C/N=C(/CC)CS, ΔE 18.2 kcal/mol
* CC/N=C(\C=S)CC, ΔE 19.1 kcal/mol


Reactions of CC#CC(C)(C)C(Cl)CC
* C/C=C/Cl.CC=C=C(C)C, ΔE 26.8 kcal/mol
* C/C=C\Cl.CC=C=C(C)C, ΔE 26.2 kcal/mol
* C/C=C1/C[C@@]1(C)[C@H](Cl)CC, ΔE 5.2 kcal/mol


Reactions of CCC1=C=CN(C)C(=S)O1
* CCC#C/C=N/C.O=C=S, ΔE -21.3 kcal/mol
* CN1C=CC2(CC2)OC1=S, ΔE -29.0 kcal/mol
* C#CC(=O)CC.CN=C=S, ΔE -4.1 kcal/mol
* C=NC=C=CCC.O=C=S, ΔE -17.7 kcal/mol


Reactions of C/C=C/CCO.S=C1CCOC1
* C[C@@H](/C=C/CO)S[C@@H]1CCOC1, ΔE -16.0 kcal/mol


Reactions of C[Si@@H](O)[C@]1(Br)C=C1Cl
* C[SiH]=O.ClC1=C(Br)C1, ΔE 51.9 kcal/mol


Reactions of CCC1CNC(CBr)=N1
* Br.C=C1N=C(CC)CN1, ΔE 19.7 kcal/mol
* CCC1CN/C(=C\Br)N1, ΔE 11.3 kcal/mol
* BrCC1N=CCN1.C=C, ΔE 37.3 kcal/mol
* CCC1C[NH2+]/C(=C/Br)[N-]1, ΔE 53.0 kcal/mol
* CC/C(C)=N/C(=N)CBr, ΔE 10.2 kcal/mol
* BrC[C@@]12CC[C@@H](CN1)N2, ΔE 5.8 kcal/mol